Easiest reactions found, calculated (electronic energies, gas phase; reactants and products apart; closed-shell steps only; from a machine-learned potential)

C/N=N/CC1NO1
→ C/[N+]([O-])=N/CC=N: barrier 38.5 ± 2.1 kcal/mol, reaction energy -23.0 ± 0.5 kcal/mol
→ C/N=N/CC(N)=O: barrier 38.6 ± 2.1 kcal/mol, reaction energy -71.1 ± 0.5 kcal/mol
→ C/N=N/C=C\NO: barrier 61.7 ± 0.5 kcal/mol, reaction energy -10.3 ± 0.5 kcal/mol
→ CN/N=C/C1NO1: barrier 64.5 ± 0.5 kcal/mol, reaction energy -0.9 ± 0.5 kcal/mol

CN1C=CN1N=O
→ C/N=C/C=N/N=O: barrier 25.4 ± 0.5 kcal/mol, reaction energy -35.4 ± 0.5 kcal/mol
→ C=N/C=C\N=N\O: barrier 41.6 ± 0.5 kcal/mol, reaction energy -40.6 ± 0.5 kcal/mol

CC(C)CC(Cl)C=N
→ CC(C)/C=C/C=N.Cl: barrier 57.7 ± 0.6 kcal/mol, reaction energy 14.4 ± 0.6 kcal/mol
→ CC(C)C/C(Cl)=C\N: barrier 67.3 ± 0.6 kcal/mol, reaction energy 0.9 ± 0.6 kcal/mol
→ CC(C)CC=C=N.Cl: barrier 72.1 ± 0.6 kcal/mol, reaction energy 24.0 ± 0.6 kcal/mol
→ C#N.CC(C)CCCl: barrier 103.5 ± 2.1 kcal/mol, reaction energy 9.2 ± 0.6 kcal/mol

CC(Cl)C1C=CC=C1
→ CC(Cl)C1=CC=CC1: barrier 28.5 ± 0.6 kcal/mol, reaction energy -2.0 ± 0.6 kcal/mol
→ CC=C1C=CC=C1.Cl: barrier 52.2 ± 0.6 kcal/mol, reaction energy 12.4 ± 0.6 kcal/mol
→ C=CC1C=CC=C1.Cl: barrier 55.6 ± 0.6 kcal/mol, reaction energy 21.3 ± 0.6 kcal/mol
→ C1=CCC=C1.C=CCl: barrier 60.8 ± 0.6 kcal/mol, reaction energy 27.9 ± 0.6 kcal/mol
→ Cl[C@H]1C[C@H]2C=C[C@@H]1C2: barrier 64.3 ± 2.1 kcal/mol, reaction energy -2.1 ± 0.6 kcal/mol

C[C@H]1[C@@H]2O[C@H]12
→ C/C=C\C=O: barrier 21.0 ± 0.2 kcal/mol, reaction energy -56.5 ± 0.2 kcal/mol

C=CC(=C=C(C)C)ON
→ CC(C)=C1CC=C1ON: barrier 35.5 ± 0.6 kcal/mol, reaction energy -7.8 ± 0.6 kcal/mol
→ C=C/C(=C\C(=C)C)ON: barrier 66.3 ± 0.6 kcal/mol, reaction energy -12.2 ± 0.6 kcal/mol
→ C=CC1=C(C(C)C)NO1: barrier 75.3 ± 0.6 kcal/mol, reaction energy -7.9 ± 0.6 kcal/mol
→ CC#C/C(=C\CC)ON: barrier 78.1 ± 0.7 kcal/mol, reaction energy -0.3 ± 0.6 kcal/mol

C=C=CCCCC(C)=S
→ C=C=CCC/C=C(/C)S: barrier 52.5 ± 2.1 kcal/mol, reaction energy 2.1 ± 0.6 kcal/mol
→ C=C=CCCCC(=C)S: barrier 59.9 ± 0.7 kcal/mol, reaction energy 4.2 ± 0.6 kcal/mol

CC[C@](C)(C=O)[C@H](N)OPC
→ CCC(C)(C=N)C=O.CPO: barrier 46.5 ± 0.8 kcal/mol, reaction energy 15.3 ± 0.8 kcal/mol

NN1COCCN/C1=N/S
→ NN1COCCN=C1NS: barrier 40.5 ± 0.7 kcal/mol, reaction energy 3.7 ± 0.7 kcal/mol
→ N/[SH]=N/C1=NCOCCN1: barrier 53.1 ± 2.1 kcal/mol, reaction energy -2.8 ± 0.7 kcal/mol
→ [CH2-][N+](=N)/C(=N\S)NCCO: barrier 60.7 ± 0.8 kcal/mol, reaction energy 30.8 ± 0.7 kcal/mol
→ C=CN/C(=N/S)N(N)CO: barrier 84.3 ± 0.7 kcal/mol, reaction energy 4.0 ± 0.7 kcal/mol

CC(O)([SiH3])Cl.O=CC1CO1
→ C[C@](O)(Cl)[SiH2]OC[C@@H]1CO1: barrier 33.5 ± 0.7 kcal/mol, reaction energy -45.1 ± 0.7 kcal/mol
→ C1CO1.CC([SiH3])(Cl)OC=O: barrier 67.4 ± 0.7 kcal/mol, reaction energy -6.8 ± 0.7 kcal/mol

OC1=CCC2=CCC(F)=C1O2
→ C#CC/C=C(/O)C(=O)C(=C)F: barrier 44.8 ± 0.8 kcal/mol, reaction energy -0.6 ± 0.8 kcal/mol
→ OC1=CCC2=CC=C(F)[C-]1[OH+]2: barrier 52.0 ± 0.8 kcal/mol, reaction energy 42.9 ± 0.8 kcal/mol
→ O=C1CCC2=CCC(F)=C1O2: barrier 55.1 ± 0.8 kcal/mol, reaction energy -13.4 ± 0.8 kcal/mol
→ O=C=CCC1=CCC(F)=CO1: barrier 65.6 ± 0.8 kcal/mol, reaction energy -26.1 ± 0.8 kcal/mol
→ O=C1C2=C(F)CC[C@]3(C[C@H]13)O2: barrier 86.8 ± 0.8 kcal/mol, reaction energy 5.1 ± 0.8 kcal/mol

NCCC1OCCO1
→ C=CC1OCCO1.N: barrier 63.9 ± 0.6 kcal/mol, reaction energy 16.9 ± 0.6 kcal/mol
→ NC/C=C/OCCO: barrier 67.7 ± 0.6 kcal/mol, reaction energy 14.6 ± 0.6 kcal/mol
→ CC=O.NCCC=O: barrier 83.5 ± 0.6 kcal/mol, reaction energy 6.5 ± 0.6 kcal/mol
→ NCC1COCCO1: barrier 102.5 ± 0.6 kcal/mol, reaction energy 2.9 ± 0.6 kcal/mol